Computed reactions, easiest found (gas phase, no zero-point energy; relative to separate molecules; products apart, ions in contact; closed-shell steps only; machine-learned potential)

**CC(=O)Cl.FC1=C(Br)C1**
1. CC(=O)[C@]1(Br)C[C@]1(F)Cl; Ea = 1.19 ± 0.03 eV, reaction energy -1.98 ± 0.03 eV
2. C=C(Cl)O[C@]1(F)C[C@H]1Br; Ea = 1.43 ± 0.03 eV, reaction energy -1.12 ± 0.03 eV  (addition)

* * *

**CN(C)[C@]1(Cl)O[C@@]1(C)O**
1. CC(=O)C(=O)N(C)C.Cl; Ea = 0.24 ± 0.03 eV, reaction energy -0.80 ± 0.03 eV  (loss of hydrogen chloride)

* * *

**CCC/C(Cl)=C(\N)C(O)F**
1. CCC/C(Cl)=C(\N)C=O.F; Ea = 1.78 ± 0.03 eV, reaction energy 0.29 ± 0.03 eV  (loss of hydrogen fluoride)
2. CCC[C@H](Cl)[C@]1(N)O[C@@H]1F; Ea = 2.31 ± 0.03 eV, reaction energy 0.59 ± 0.03 eV
3. C=C.C=C(Cl)[C@H](N)[C@@H](O)F; Ea = 2.89 ± 0.03 eV, reaction energy 1.25 ± 0.03 eV  (loss of ethylene)
4. CCC[C@H](Cl)C(=N)[C@@H](O)F; Ea = 3.04 ± 0.03 eV, reaction energy -0.14 ± 0.03 eV  ([1,3] hydrogen shift)
5. C=C(Cl)C(=N)C(O)F.CC; Ea = 3.19 ± 0.03 eV, reaction energy 0.84 ± 0.03 eV  (loss of ethane)
6. CCC/C(Cl)=C\N.O=CF; Ea = 3.61 ± 0.03 eV, reaction energy 0.45 ± 0.03 eV

* * *

**CC#CN(ONC)C(=O)N=O**
1. CNO[N+]1=C=C(C)ON=C1[O-]; Ea = 1.16 ± 0.03 eV, reaction energy 0.03 ± 0.04 eV  (ring closure (ring of 6))

* * *

**CC1=CN2[C@H]1[C@]2(C)N**
1. CC(=N)[C@@H]1N=C[C@H]1C; Ea = 0.91 ± 0.02 eV, reaction energy -1.15 ± 0.02 eV
2. CC1=CC(C)(N)N=C1; Ea = 1.11 ± 0.09 eV, reaction energy -2.21 ± 0.02 eV  (ring opening)
3. C=C(N)C1NC=C1C; Ea = 1.88 ± 0.02 eV, reaction energy -0.78 ± 0.02 eV
4. C/C(N)=C1\N=CC1C; Ea = 1.91 ± 0.02 eV, reaction energy -1.03 ± 0.03 eV
5. CC1=CN/C1=C(\C)N; Ea = 2.14 ± 0.02 eV, reaction energy -0.74 ± 0.02 eV

* * *

**C=C(F)NCO.CC(C)C=N**
1. CC(C)C(N)C/C(F)=N/CO; Ea = 0.97 ± 0.03 eV, reaction energy -1.10 ± 0.03 eV  (addition)

* * *

**O=C=NN=C=C1C=[C-][S+]=C1F**
1. N#CC1=C[C][S+]=C1F.[N-]=C=O; Ea = 0.36 ± 0.09 eV, reaction energy -0.50 ± 0.09 eV  (dissociation)

* * *

**CN1[SiH2]C1N.S=C(Cl)C1CC1**
1. CN1[SiH2][C@H]1[NH2+][C@@]([S-])(Cl)C1CC1; Ea = 0.47 ± 0.03 eV, reaction energy 0.15 ± 0.03 eV  (addition)

* * *

**BC1(O)CC=C1ONO**
1. BC1(O)CCC1=O.N=O; Ea = 1.10 ± 0.03 eV, reaction energy -0.75 ± 0.09 eV

* * *

**C=C(CC)CC(C)CC**
1. C=C(C)CC.C=CCC; Ea = 2.62 ± 0.02 eV, reaction energy 1.03 ± 0.02 eV
2. CC[C@@H]1C[C@H](C)[C@H](C)C1; Ea = 4.76 ± 0.03 eV, reaction energy -0.61 ± 0.02 eV

* * *

**CCC(N)C(=O)N=S**
1. CCC1[NH2+]SN=C1[O-]; Ea = 0.19 ± 0.09 eV, reaction energy 0.04 ± 0.09 eV  (ring closure (ring of 5))
2. CCC=N.O=C=NS; Ea = 0.47 ± 0.09 eV, reaction energy -0.27 ± 0.09 eV
3. CCC(=[NH2+])/C([O-])=N\S; Ea = 1.04 ± 0.09 eV, reaction energy 0.09 ± 0.09 eV  ([1,4] hydrogen shift)
4. C=C.N/C=C(\O)N=S; Ea = 2.44 ± 0.09 eV, reaction energy 0.58 ± 0.09 eV  (loss of ethylene)

* * *

**C=C=C(P)C=C.NN(CO)CF**
1. C=C/C(P)=C\CC(F)N(N)CO; Ea = 2.20 ± 0.09 eV, reaction energy -1.44 ± 0.04 eV  (addition)
2. C=C(/C(P)=C\C)C(O)N(N)CF; Ea = 2.26 ± 0.04 eV, reaction energy -1.49 ± 0.04 eV  (addition)
3. C=C/C(P)=C\COCN(N)CF; Ea = 2.54 ± 0.04 eV, reaction energy -0.87 ± 0.04 eV  (addition)
4. C=C=C(P)CCNN(CO)CF; Ea = 2.64 ± 0.04 eV, reaction energy -0.58 ± 0.04 eV  (addition)